Computed reactant, transition state and product (electronic energies, gas phase; ±0.03 eV)

C[C@@H]1CCN[C@@H](C)[C@@H]1F → CC1=CC(C)CCN1.F (loss of hydrogen fluoride)

23
reactant, positions in Å
C 1.65 -1.84 -0.75
C 0.90 -0.57 -0.42
C 1.56 0.20 0.75
C 0.56 1.14 1.42
N -0.43 1.56 0.43
C -1.34 0.47 0.09
C -2.10 0.82 -1.17
C -0.55 -0.83 -0.09
F -0.61 -1.57 1.10
H 1.60 -2.55 0.07
H 1.25 -2.32 -1.64
H 2.71 -1.63 -0.94
H 0.89 0.09 -1.29
H 2.41 0.76 0.35
H 1.94 -0.52 1.48
H 0.09 0.64 2.28
H 1.07 2.03 1.80
H -0.96 2.35 0.76
H -2.06 0.27 0.91
H -2.57 1.80 -1.07
H -2.87 0.09 -1.39
H -1.41 0.87 -2.02
H -1.03 -1.45 -0.85

23
transition state, 2.54 eV above the reactant
C 1.65 -2.02 -0.49
C 1.06 -0.62 -0.48
C 1.59 0.22 0.70
C 0.62 1.29 1.20
N -0.32 1.68 0.14
C -1.13 0.56 -0.26
C -2.42 0.91 -0.95
C -0.41 -0.60 -0.58
F -0.85 -1.49 1.19
H 1.30 -2.55 0.39
H 1.35 -2.56 -1.38
H 2.74 -1.97 -0.47
H 1.35 -0.09 -1.40
H 2.54 0.67 0.40
H 1.80 -0.46 1.53
H 0.08 0.90 2.07
H 1.16 2.18 1.51
H -0.92 2.42 0.48
H -1.32 -0.24 0.69
H -3.07 1.49 -0.30
H -2.96 0.00 -1.23
H -2.23 1.49 -1.85
H -0.92 -1.41 -1.08

23
product, -0.17 eV relative to the reactant
C 1.28 -2.01 0.28
C 1.19 -0.73 -0.55
C 1.80 0.48 0.17
C 0.78 1.12 1.11
N -0.34 1.60 0.31
C -0.89 0.69 -0.58
C -2.25 1.06 -1.09
C -0.22 -0.42 -0.97
F -1.89 -1.34 1.38
H 0.81 -1.88 1.25
H 0.79 -2.84 -0.22
H 2.33 -2.28 0.44
H 1.77 -0.89 -1.47
H 2.11 1.23 -0.55
H 2.68 0.17 0.74
H 0.45 0.39 1.85
H 1.22 1.96 1.63
H -1.03 2.12 0.83
H -1.43 -1.04 0.63
H -2.95 1.17 -0.27
H -2.62 0.29 -1.76
H -2.20 2.00 -1.63
H -0.69 -1.05 -1.71

Bond lengths, start to saddle to product (Å; atoms in order): C6-H19 1.10, 1.26, 2.18; C8-F9 1.40, 2.03, 3.03; F9-H19 2.35, 1.43, 0.94


OC(O)(CS)c1cccs1 → O.O=C(CS)c1cccs1 (loss of water)

18
reactant, positions in Å
C 0.03 0.68 0.75
O 1.30 1.05 1.23
O -0.81 1.79 0.60
C -0.52 -0.31 1.79
C 0.14 0.01 -0.59
C 1.18 -0.73 -1.05
C 0.94 -1.27 -2.35
C -0.29 -0.92 -2.83
S -1.15 0.06 -1.72
S -0.91 0.49 3.37
H 1.64 1.71 0.63
H -0.98 2.11 1.50
H -1.42 -0.78 1.40
H 0.22 -1.08 1.97
H 2.09 -0.88 -0.49
H 1.64 -1.88 -2.90
H -0.73 -1.18 -3.78
H -2.23 0.52 3.21

18
transition state, 2.00 eV above the reactant
C 0.23 0.38 0.82
O 1.40 0.66 1.36
O -0.16 1.99 0.61
C -0.82 -0.23 1.73
C 0.25 -0.20 -0.55
C 1.37 -0.66 -1.19
C 1.09 -1.20 -2.47
C -0.24 -1.13 -2.78
S -1.15 -0.42 -1.52
S -0.94 0.71 3.28
H 0.91 1.85 1.05
H -0.70 2.21 1.39
H -1.79 -0.28 1.24
H -0.48 -1.24 1.94
H 2.35 -0.61 -0.73
H 1.83 -1.62 -3.13
H -0.73 -1.46 -3.68
H -2.27 0.62 3.38

18
product, +0.12 eV relative to the reactant
C 0.31 -0.13 0.96
O 1.30 0.25 1.53
O -0.47 2.87 0.63
C -1.06 -0.08 1.60
C 0.39 -0.69 -0.41
C 1.55 -0.87 -1.12
C 1.31 -1.42 -2.40
C -0.02 -1.64 -2.64
S -0.99 -1.19 -1.31
S -0.91 0.74 3.21
H 0.46 2.95 0.41
H -0.47 2.68 1.58
H -1.73 0.49 0.95
H -1.44 -1.09 1.71
H 2.52 -0.61 -0.72
H 2.08 -1.64 -3.13
H -0.48 -2.05 -3.52
H -2.22 0.80 3.42

Bond lengths, start to saddle to product (Å; atoms in order): C1-O3 1.40, 1.67, 3.12; O2-H11 0.96, 1.32, 3.04; O3-H11 2.45, 1.17, 0.96


C=CC#CC(F)(S)CC#N → C=CC#CC(=S)CC#N.F (loss of hydrogen fluoride)

16
reactant, positions in Å
C -0.29 1.13 -3.56
C 0.67 0.68 -2.74
C 0.39 0.15 -1.44
C 0.20 -0.31 -0.34
C -0.04 -0.85 0.99
F 0.87 -1.87 1.23
S -1.72 -1.52 1.01
C 0.21 0.23 2.05
C -0.05 -0.27 3.40
N -0.27 -0.68 4.46
H -1.33 1.12 -3.28
H -0.03 1.52 -4.54
H 1.70 0.69 -3.04
H -1.71 -1.82 2.31
H 1.24 0.55 1.97
H -0.44 1.08 1.85

16
transition state, 2.04 eV above the reactant
C -0.12 0.90 -3.64
C 0.74 0.49 -2.71
C 0.33 0.12 -1.40
C -0.00 -0.19 -0.28
C -0.45 -0.51 1.03
F 0.47 -1.97 1.45
S -1.98 -1.32 1.24
C 0.09 0.42 2.11
C -0.19 -0.03 3.47
N -0.38 -0.34 4.57
H -1.18 0.96 -3.44
H 0.22 1.19 -4.62
H 1.80 0.43 -2.92
H -0.69 -2.25 1.55
H 1.16 0.56 1.97
H -0.40 1.38 1.94

16
product, -0.10 eV relative to the reactant
C -1.02 1.59 -4.04
C -0.13 1.64 -3.04
C -0.29 0.90 -1.84
C -0.41 0.26 -0.81
C -0.53 -0.48 0.39
F 0.81 -2.87 5.99
S -1.78 -1.45 0.72
C 0.64 -0.25 1.34
C 0.59 -1.06 2.55
N 0.61 -1.67 3.52
H -1.91 0.97 -3.97
H -0.86 2.16 -4.94
H 0.75 2.25 -3.12
H 0.72 -2.50 5.14
H 1.57 -0.45 0.81
H 0.66 0.81 1.62

Bond lengths, start to saddle to product (Å; atoms in order): C5-F6 1.39, 1.77, 6.23; S7-H14 1.34, 1.62, 5.19; F6-H14 2.80, 1.19, 0.93